Calculated relative energies of isomers, kcal/mol (gas phase, no zero-point energy; best shapes found; ±0.6 kcal/mol)

CCS[C@H]1O[C@H](F)C[C@H]1NC  0.0
CCS[C@H](/C=N/C)O[C@@H](C)F  9.8
CCS/C(=C\NC)OC(C)F  11.3

---

C=C1OC1/C(=C/C)SC  0.0
C#CC(O)/C(=C/C)SC  0.6
C#C[C@H]1O[C@]1(CC)SC  8.5

---

O=C1CP[Si]12CN2  0.0
OC1=CP[Si]12CN2  2.9
C=[NH+][Si]1=C([O-])CP1  5.4
O[C@]12CP1[Si@]21CN1  15.3

---

COC(=O)NPC  0.0
COC(=O)P(C)N  4.7
COC1(O)NP1C  39.6
CO/C(O)=[NH+]\[P-]C  59.0

---

O=C=C1N=C(Br)C1=O  0.0
N#CC(=O)OC#CBr  12.0
O=C(Br)C#[N+]C#C[O-]  13.8
O=C=C=NC(Br)=C=O  16.2

---

CCC1(O)CCC(C)(C)C1  0.0
CCC(=O)CC(C)(C)CC  3.1
CC/C(O)=C/C(C)(C)CC  15.3
CC[C@H](O)[C@@H]1[C@H](C)C1(C)C  24.4

---

CC/C=C1/CC(N)CO1  0.0
CCC#CCC(N)CO  22.0
C=C=C(C)CC(N)CO  24.1
NC(CO)CC=C1CC1  30.7
CCC#CCC([NH3+])[CH-]O  90.8

---

CCC(=O)O/C=N/C  0.0
CN1CCC(=O)OC1  0.2
CN(C=O)CCC=O  1.3
O=C1CCN(CO)C1  6.6
C=NCCC(=O)OC  7.1
OC12CCN(CO1)C2  12.1
CN(CO)CC=C=O  29.2
C[NH+]1CC=C([O-])OC1  44.5

---

CCC(=N)C(C)C  0.0
C/C=C(\N)C(C)C  2.7
C/C=C(/N)C(C)C  4.2
CC[C@]1(N)C[C@H]1C  13.2

---

C[C@H]1CS[C@]1(C)N  0.0
CC(=N)C(C)CS  0.6
C=C(N)C(C)CS  4.8
C=C([NH3+])[C-](C)CS  61.6